Easiest reactions found, calculated (electronic energies, gas phase; reactants and products apart; closed-shell steps only)

O=C=N/N=C1\CCC12CN2
* N=CC1=C(NN=C=O)CC1, barrier 71.1 ± 2.1 kcal/mol, energy change -6.2 ± 0.7 kcal/mol
* CC/C(=N\N=C=O)C1=NC1, barrier 92.0 ± 0.7 kcal/mol, energy change 0.3 ± 0.7 kcal/mol

* * *

BC1=C(C)CC1
* BC(=C)C(=C)C, barrier 34.8 ± 0.4 kcal/mol, energy change -4.4 ± 0.4 kcal/mol
* BC1CC=C1C, barrier 64.0 ± 0.6 kcal/mol, energy change 7.1 ± 0.4 kcal/mol
* BC#CC.C=C, barrier 67.9 ± 2.0 kcal/mol, energy change 26.7 ± 0.4 kcal/mol

* * *

CON1C[C@@H]2C[C@H]1N=C2C
* C=NOC.CC1=CCC=N1, barrier 38.0 ± 0.7 kcal/mol, energy change 17.0 ± 0.7 kcal/mol
* CO/N=C/[C@@H]1CC=N[C@H]1C, barrier 59.0 ± 0.7 kcal/mol, energy change -5.3 ± 0.7 kcal/mol
* CC1=NC2CC1C[N+]2(C)[O-], barrier 70.9 ± 0.8 kcal/mol, energy change 6.1 ± 0.7 kcal/mol
* C=C1N[C@@H]2C[C@H]1CN2OC, barrier 71.3 ± 0.7 kcal/mol, energy change 2.2 ± 0.7 kcal/mol
* CC1=NC2=NCC1C2.CO, barrier 89.8 ± 0.7 kcal/mol, energy change 49.0 ± 0.7 kcal/mol

* * *

N[SiH]1C=CCCSC1
* [NH3+][SiH]1C=C[CH-]CSC1, barrier 44.3 ± 0.6 kcal/mol, energy change 39.9 ± 0.6 kcal/mol
* C[Si]1(N)C=CCCS1, barrier 64.1 ± 0.6 kcal/mol, energy change -32.5 ± 0.6 kcal/mol
* C=CCCSC[Si-]=[NH2+], barrier 70.3 ± 0.7 kcal/mol, energy change 30.0 ± 0.6 kcal/mol
* C=C/C=C\[SiH](N)CS, barrier 72.5 ± 0.7 kcal/mol, energy change 13.3 ± 0.6 kcal/mol
* N[Si]1(CS)C=CCC1, barrier 78.3 ± 0.6 kcal/mol, energy change -10.8 ± 0.6 kcal/mol
* C#CCCSC[SiH2]N, barrier 85.0 ± 0.6 kcal/mol, energy change 38.2 ± 0.6 kcal/mol
* C1CSC[Si@@H]2N[C@@H]2C1, barrier 87.7 ± 0.6 kcal/mol, energy change 30.0 ± 0.6 kcal/mol

* * *

CC(=C=C=O)NC=O
* CC(=N)C(=C=O)C=O, barrier 33.2 ± 0.7 kcal/mol, energy change -5.3 ± 0.6 kcal/mol
* C/C(C=C=O)=N\C=O, barrier 41.9 ± 0.6 kcal/mol, energy change -3.7 ± 0.6 kcal/mol
* CC#CC(=O)OC=N, barrier 43.2 ± 0.6 kcal/mol, energy change 14.0 ± 0.6 kcal/mol
* CC(=C=C=O)/N=C/O, barrier 46.2 ± 0.6 kcal/mol, energy change 14.0 ± 0.6 kcal/mol

* * *

FC([SiH3])C1(S)OCCO1
* OCCOC(=S)C(F)[SiH3], barrier 34.0 ± 0.6 kcal/mol, energy change -1.6 ± 0.6 kcal/mol
* F/C=C(\S)OCCO[SiH3], barrier 39.7 ± 0.6 kcal/mol, energy change -6.7 ± 0.6 kcal/mol
* FC([SiH3])=C1OCCO1.S, barrier 44.3 ± 0.7 kcal/mol, energy change 19.2 ± 0.6 kcal/mol
* FC1[SiH2]SC12OCCO2.[H][H], barrier 59.4 ± 0.6 kcal/mol, energy change 4.4 ± 0.6 kcal/mol
* OCCO/C(S)=C(/F)[SiH3], barrier 63.9 ± 0.7 kcal/mol, energy change 13.5 ± 0.6 kcal/mol
* O=C(OCCS)C(F)[SiH3], barrier 65.0 ± 0.6 kcal/mol, energy change -17.0 ± 0.6 kcal/mol
* CC=O.O=C(S)C(F)[SiH3], barrier 80.5 ± 0.6 kcal/mol, energy change -1.2 ± 0.6 kcal/mol
* FC[SiH3].S=C1OCCO1, barrier 81.0 ± 0.6 kcal/mol, energy change 7.4 ± 0.6 kcal/mol

* * *

C/N=C1N=CC\1=N/F.CC1=CC(S)=CO1
* CN[C@@]1([C@@H]2OC(C)=CC2=S)N=C/C1=N\F, barrier 13.3 ± 1.1 kcal/mol, energy change -24.9 ± 1.1 kcal/mol

* * *

C[C@@]12S[C@@H](OC1=O)O[C@H]2S
* C[C@@]1(C=S)S[C@H](O)OC1=O, barrier 41.8 ± 0.7 kcal/mol, energy change 2.6 ± 0.7 kcal/mol
* C[C@H]1S[C@H](OC=S)OC1=O, barrier 77.8 ± 0.7 kcal/mol, energy change 3.4 ± 0.7 kcal/mol